Easiest reactions found, calculated (gas phase, electronic energies; reactants and products apart; closed-shell steps only; from a machine-learned potential)

CNCCC1(C#CN)CS1
* CNCCC(=C=C=N)CS, Ea = 44.6 ± 0.7 kcal/mol; reaction energy +1.9 ± 0.7 kcal/mol
* CNC/C=C(\C#CN)CS, Ea = 48.3 ± 0.7 kcal/mol; reaction energy -0.4 ± 0.7 kcal/mol
* CNCCC1(C=C=N)CS1, Ea = 73.1 ± 0.7 kcal/mol; reaction energy -11.4 ± 0.7 kcal/mol
* CNCCC(=C=CN)C=S, Ea = 73.3 ± 0.7 kcal/mol; reaction energy -5.7 ± 0.7 kcal/mol

C=CC(C)N(C)C(C)=S
* C/C=C/CS/C(C)=N/C, Ea = 41.4 ± 0.7 kcal/mol; reaction energy +4.4 ± 0.6 kcal/mol  ([3,3] sigmatropic shift)
* C/N=C(/C)S.C=CC=C, Ea = 55.4 ± 0.6 kcal/mol; reaction energy +25.2 ± 0.6 kcal/mol  (loss of butadiene)
* C/C=C\C.C=NC(C)=S, Ea = 59.5 ± 0.6 kcal/mol; reaction energy +25.2 ± 0.6 kcal/mol
* C=C1SCCC(C)N1C, Ea = 63.6 ± 0.6 kcal/mol; reaction energy -2.1 ± 0.7 kcal/mol
* C/N=C(/C)S.C=C=CC, Ea = 68.1 ± 0.6 kcal/mol; reaction energy +38.0 ± 0.6 kcal/mol
* C[C@@H]1CC(=S)N(C)[C@H]1C, Ea = 85.5 ± 0.8 kcal/mol; reaction energy -26.6 ± 0.6 kcal/mol
* C=C=CC.CNC(C)=S, Ea = 86.9 ± 0.6 kcal/mol; reaction energy +27.6 ± 0.6 kcal/mol

CC#COCC.CP(C)NS
* C/C=C(\OCC)N(S)P(C)C, Ea = 50.2 ± 0.8 kcal/mol; reaction energy -41.7 ± 0.8 kcal/mol  (addition)

CC(C=N)CS.CC(CS)SCl
* CC(CSC=N)SCl.CCCS, Ea = 84.0 ± 0.9 kcal/mol; reaction energy 0.0 ± 0.8 kcal/mol

CSC(N)(O)CCCl
* CS.NC(=O)CCCl, Ea = 30.6 ± 0.6 kcal/mol; reaction energy -4.0 ± 0.6 kcal/mol  (loss of methanethiol)
* CSC(=O)CCCl.N, Ea = 37.9 ± 0.6 kcal/mol; reaction energy -1.9 ± 0.6 kcal/mol  (loss of ammonia)
* CS.N=C(O)CCCl, Ea = 47.6 ± 0.6 kcal/mol; reaction energy +7.8 ± 0.6 kcal/mol  (loss of methanethiol)
* CSC(=N)CCCl.O, Ea = 51.2 ± 0.6 kcal/mol; reaction energy +6.9 ± 0.6 kcal/mol  (loss of water)
* C=CC(N)(O)SC.Cl, Ea = 62.9 ± 0.6 kcal/mol; reaction energy +18.5 ± 0.6 kcal/mol  (loss of hydrogen chloride)
* CCCl.CSC(N)=O, Ea = 75.3 ± 0.6 kcal/mol; reaction energy -8.0 ± 0.6 kcal/mol

C/C=C(/C#N)C(=S)S
* C=CC(C#N)=C(S)S, Ea = 27.0 ± 0.6 kcal/mol; reaction energy +1.8 ± 0.6 kcal/mol  ([1,5] hydrogen shift)
* CC1SC(S)=C1C#N, Ea = 30.9 ± 0.6 kcal/mol; reaction energy 0.0 ± 0.6 kcal/mol  (ring closure (ring of 4))
* C/C=C1/C(=N)SC1=S, Ea = 49.9 ± 0.6 kcal/mol; reaction energy +1.5 ± 0.6 kcal/mol
* CC=C=C=N.S=C=S, Ea = 54.9 ± 0.6 kcal/mol; reaction energy +32.2 ± 0.6 kcal/mol
* N#CC1=C(S)SCC1, Ea = 54.9 ± 0.6 kcal/mol; reaction energy -16.0 ± 0.6 kcal/mol

C=C(C)[C@@]1([C@@H](C)F)C=C1C
* C=C=CC(=C(C)C)C(C)F, Ea = 37.9 ± 0.8 kcal/mol; reaction energy -16.1 ± 0.7 kcal/mol
* C=C=C[C@@H](C(=C)C)[C@@H](C)F, Ea = 63.0 ± 2.1 kcal/mol; reaction energy -13.7 ± 0.7 kcal/mol

CNC1(CF)CCC1
* CN=C1CCCC1.F, Ea = 54.0 ± 0.6 kcal/mol; reaction energy -15.3 ± 0.6 kcal/mol  (loss of hydrogen fluoride)
* C=C(CCCF)NC, Ea = 82.5 ± 2.1 kcal/mol; reaction energy -8.1 ± 0.6 kcal/mol
* CCC/C(CF)=N\C, Ea = 87.7 ± 0.6 kcal/mol; reaction energy -8.6 ± 0.6 kcal/mol
* CCC/C(CF)=N/C, Ea = 89.8 ± 0.6 kcal/mol; reaction energy -6.7 ± 0.6 kcal/mol

CC(=S)[C@@H](C)[C@H](C)NNS
* CC(=S)[C@@H](C)[C@H](C)[NH2+]N[S-], Ea = 31.6 ± 0.7 kcal/mol; reaction energy +23.2 ± 0.7 kcal/mol  ([1,3] hydrogen shift)
* CC(=S)[C@@H](C)[C@H](C)N=N.S, Ea = 34.1 ± 0.7 kcal/mol; reaction energy +4.5 ± 0.7 kcal/mol  (loss of hydrogen sulfide)
* C[C@H]1[C@H](C)NN(S)S[C@@H]1C, Ea = 62.1 ± 0.7 kcal/mol; reaction energy -4.2 ± 0.7 kcal/mol
* C=CC(C)C(C)=S.NNS, Ea = 73.0 ± 0.7 kcal/mol; reaction energy +22.1 ± 0.7 kcal/mol
* CC(=N)C(C)C(C)=S.NS, Ea = 74.6 ± 0.7 kcal/mol; reaction energy -9.7 ± 0.7 kcal/mol

CC(CCS)OC1(C)C=C1
* CC(=O)CCS.CC1=CC1, Ea = 41.1 ± 0.7 kcal/mol; reaction energy +2.3 ± 0.7 kcal/mol
* CC1=C[C@@H]1O[C@@H](C)CCS, Ea = 48.1 ± 0.7 kcal/mol; reaction energy -2.4 ± 0.7 kcal/mol  ([1,3] shift of a group)

Cc1cocc1OC=O
* Cc1cocc1O.[C-]#[O+], Ea = 63.8 ± 0.4 kcal/mol; reaction energy +9.3 ± 0.4 kcal/mol  (loss of carbon monoxide)
* Cc1ccoc1.O=C=O, Ea = 88.0 ± 0.4 kcal/mol; reaction energy -22.6 ± 0.4 kcal/mol  (loss of carbon dioxide)

NC1C=C=C=C(O)C1
* NC1C=C=CC(=O)C1, Ea = 35.9 ± 0.7 kcal/mol; reaction energy -34.1 ± 0.6 kcal/mol  ([1,3] hydrogen shift)
* NC1=CC#CC(O)C1, Ea = 42.2 ± 0.6 kcal/mol; reaction energy -12.3 ± 0.6 kcal/mol  ([1,5] hydrogen shift)
* NC1C=C(O)C#CC1, Ea = 42.3 ± 0.6 kcal/mol; reaction energy -7.6 ± 0.6 kcal/mol  ([1,5] hydrogen shift)
* NC1(O)C#CC=CC1, Ea = 52.5 ± 0.6 kcal/mol; reaction energy -12.6 ± 0.6 kcal/mol  ([1,5] shift of a group)
* NC1CC#CC(=O)C1, Ea = 54.3 ± 0.6 kcal/mol; reaction energy -26.8 ± 0.6 kcal/mol  ([1,5] hydrogen shift)